Easiest reactions found, calculated (gas phase, no zero-point energy; reactants and products apart; from a machine-learned potential, ±3 kJ/mol)

Reactions of CC#CC(=O)S.OP1C2CN21

| product | barrier (kJ/mol) | reaction energy (kJ/mol) | kind |
|---|---|---|---|
| CC(=C=C([O-])S)[N+]12CC1P2O | 83 | +78 | addition |
| CC(=C=C(O)S)OP1C2CN21 | 151 | +9 | addition |
| CC#CC(=O)OP1C2CN21.S | 192 | -2 |  |
| C/C(=C\C(=O)S)OP1C2CN21 | 208 | -124 | addition |
| C/C=C(/OP1C2CN21)C(=O)S | 244 | -115 | addition |